Calculated barriers (electronic energies, gas phase; from a machine-learned potential, ±1.2 kcal/mol)

From CS(=O)(=O)C(NCc1ccccc1)C(=O)O
→ C[SH](=O)=O.[O-]/C(O)=C\[NH+]=C\c1ccccc1: Ea = 52.2 kcal/mol
→ C=S(=O)(O)C(NCc1ccccc1)C(=O)O: Ea = 64.1 kcal/mol